Substituent effects on [R]COC(=O)OC with hydrogen chloride, computed (electronic energies, gas phase; relative to separate molecules; lowest routes found; machine-learned potential)

R = isopropenyl: C=C(C)COC(=O)OC.Cl → C=C(C)COC(=O)Cl.CO

barrier, kcal/mol
COC(=O)OCC(N)=O.Cl → CO.NC(=O)COC(=O)Cl: 36.0 ± 0.7
CCOC(=O)OC.Cl → CCOC(=O)Cl.CO: 36.6 ± 0.6
COC(=O)OC.Cl → CO.COC(=O)Cl: 37.1 ± 0.5
COC(=O)OCc1ccc(C#N)cc1.Cl → CO.N#Cc1ccc(COC(=O)Cl)cc1: 37.2 ± 1.1
COC(=O)OCc1ccc(Cl)cc1.Cl → CO.O=C(Cl)OCc1ccc(Cl)cc1: 37.3 ± 1.0
C=C(C)COC(=O)OC.Cl → C=C(C)COC(=O)Cl.CO: 37.6 ± 0.7
COC(=O)OCC1CO1.Cl → CO.O=C(Cl)OCC1CO1: 38.2 ± 0.7
C=CCOC(=O)OC.Cl → C=CCOC(=O)Cl.CO: 38.2 ± 0.7
COC(=O)OCBr.Cl → CO.O=C(Cl)OCBr: 38.9 ± 0.6
COC(=O)OCCC(=O)O.Cl → CO.O=C(O)CCOC(=O)Cl: 39.1 ± 0.8
COC(=O)OCC#N.Cl → CO.N#CCOC(=O)Cl: 40.8 ± 0.7
COC(=O)OCN(C)C.Cl → CN(C)COC(=O)Cl.CO: 41.2 ± 0.7